Computed reactant, transition state and product (electronic energies, gas phase; from a machine-learned potential, ±4 kJ/mol)

Cc1ccc(CN(C=O)CS)cc1 → C=S.Cc1ccc(C/N=C/O)cc1

Reactant (Å):
C 2.40 -1.33 0.23
N 1.22 -1.94 -0.31
C 1.09 -3.29 -0.20
O 1.87 -4.01 0.40
C 0.41 -1.17 -1.23
S 3.83 -1.35 -0.90
C -0.29 -0.01 -0.57
C -0.89 -0.16 0.68
C -1.57 0.90 1.27
C -1.67 2.13 0.62
C -2.40 3.28 1.26
C -1.07 2.27 -0.63
C -0.38 1.21 -1.21
H 2.68 -1.84 1.15
H 2.20 -0.28 0.45
H 0.19 -3.67 -0.70
H -0.32 -1.86 -1.66
H 1.03 -0.81 -2.05
H 4.02 -2.67 -0.80
H -0.82 -1.10 1.20
H -2.03 0.77 2.24
H -1.79 3.74 2.04
H -2.64 4.05 0.53
H -3.33 2.94 1.73
H -1.14 3.22 -1.15
H 0.08 1.35 -2.18

Transition state (Å), 160 kJ/mol above it:
C 2.80 -0.81 0.02
N 1.19 -1.89 -0.68
C 1.28 -3.16 -0.65
O 2.29 -3.82 -0.13
C 0.07 -1.27 -1.38
S 4.24 -1.47 -0.46
C -0.49 -0.11 -0.61
C -0.93 -0.26 0.71
C -1.46 0.82 1.40
C -1.58 2.07 0.80
C -2.14 3.24 1.57
C -1.13 2.22 -0.51
C -0.59 1.14 -1.20
H 2.42 -0.98 1.03
H 2.42 0.10 -0.43
H 0.50 -3.81 -1.05
H -0.71 -2.02 -1.57
H 0.43 -0.92 -2.35
H 3.06 -3.21 -0.00
H -0.85 -1.23 1.19
H -1.81 0.68 2.42
H -1.43 3.60 2.31
H -2.38 4.06 0.90
H -3.05 2.95 2.09
H -1.20 3.19 -0.99
H -0.25 1.28 -2.22

Product (Å), at +122 kJ/mol:
C 3.60 0.14 -0.19
N 1.14 -1.83 -1.04
C 1.31 -3.03 -0.66
O 2.48 -3.50 -0.23
C -0.21 -1.48 -1.46
S 4.67 -1.04 0.03
C -0.73 -0.33 -0.64
C -1.06 -0.51 0.70
C -1.54 0.54 1.47
C -1.70 1.81 0.92
C -2.21 2.95 1.76
C -1.37 2.00 -0.42
C -0.89 0.94 -1.19
H 2.57 -0.09 -0.48
H 3.88 1.18 -0.07
H 0.54 -3.79 -0.64
H -0.89 -2.33 -1.39
H -0.17 -1.18 -2.51
H 3.14 -2.77 -0.25
H -0.94 -1.49 1.15
H -1.79 0.37 2.51
H -1.47 3.24 2.51
H -2.42 3.82 1.15
H -3.12 2.67 2.29
H -1.49 2.98 -0.87
H -0.64 1.11 -2.23

Changing bonds at start, saddle and product (Å; atoms numbered as listed): C1–N2 1.44, 2.06, 3.27; S6–H19 1.34, 2.16, 2.34; O4–H19 2.80, 0.99, 0.98


O=CN(CS)Cc1ccc(F)cc1 → C=S.O/C=N/Cc1ccc(F)cc1

Reactant (Å):
C 0.25 -1.14 -1.94
N 0.34 -1.57 -0.57
C 1.02 -2.72 -0.31
O 1.62 -3.36 -1.15
C -0.60 -1.02 0.39
S -1.07 -1.99 -2.88
C -0.35 0.44 0.68
C -1.42 1.33 0.75
C -1.21 2.67 1.05
C 0.08 3.10 1.28
F 0.29 4.39 1.57
C 1.17 2.25 1.21
C 0.94 0.91 0.91
H 1.20 -1.32 -2.43
H 0.01 -0.08 -1.97
H 0.98 -3.01 0.75
H -1.61 -1.16 0.01
H -0.51 -1.61 1.30
H -0.44 -3.18 -2.88
H -2.42 0.98 0.56
H -2.03 3.37 1.11
H 2.16 2.63 1.39
H 1.78 0.23 0.84

Transition state (Å), 160 kJ/mol above it:
C -0.45 -0.88 -2.31
N -0.03 -1.66 -0.46
C 0.59 -2.77 -0.41
O 1.06 -3.41 -1.46
C -0.57 -1.08 0.76
S -0.92 -2.06 -3.39
C -0.23 0.38 0.86
C -1.24 1.34 0.82
C -0.94 2.70 0.90
C 0.39 3.07 1.02
F 0.69 4.37 1.09
C 1.42 2.14 1.06
C 1.09 0.79 0.98
H 0.55 -0.48 -2.33
H -1.19 -0.20 -1.89
H 0.80 -3.28 0.53
H -1.65 -1.20 0.75
H -0.19 -1.63 1.63
H 0.65 -3.04 -2.28
H -2.27 1.03 0.73
H -1.71 3.45 0.87
H 2.44 2.48 1.15
H 1.89 0.06 1.01

Product (Å), at +120 kJ/mol:
C -1.16 -0.34 -3.05
N -0.30 -1.76 -0.24
C 0.45 -2.76 -0.40
O 0.66 -3.34 -1.58
C -0.40 -1.22 1.11
S -0.77 -1.59 -3.99
C -0.03 0.24 1.12
C -1.01 1.22 1.06
C -0.67 2.57 1.03
C 0.67 2.91 1.05
F 1.02 4.21 1.01
C 1.68 1.96 1.11
C 1.31 0.62 1.14
H -1.00 -0.38 -1.98
H -1.59 0.56 -3.48
H 1.02 -3.24 0.40
H -1.44 -1.32 1.45
H 0.23 -1.77 1.81
H 0.16 -2.86 -2.26
H -2.05 0.94 1.05
H -1.42 3.35 0.98
H 2.71 2.27 1.13
H 2.09 -0.14 1.18

Bond lengths, start to saddle to product (Å; atoms in order): C1–N2 1.44, 2.06, 3.26; S6–H19 1.34, 2.15, 2.34; O4–H19 2.70, 0.99, 0.98


C=C[C@H](C)[C@](C)(C=O)CC → C/C=C/C.C=C(C=O)CC

Reactant (Å):
C -0.78 0.98 -2.84
C 0.07 0.55 -1.91
C 0.09 1.03 -0.49
C 1.43 1.70 -0.19
C -0.26 -0.10 0.52
C -1.60 -0.73 0.13
C -0.48 0.61 1.84
O 0.23 0.55 2.81
C 0.86 -1.13 0.65
C 0.50 -2.36 1.49
H -1.55 1.70 -2.60
H -0.74 0.61 -3.85
H 0.83 -0.17 -2.18
H -0.70 1.79 -0.40
H 1.50 2.02 0.86
H 1.56 2.58 -0.82
H 2.26 1.02 -0.39
H -1.98 -1.37 0.92
H -1.49 -1.32 -0.78
H -2.34 0.05 -0.07
H -1.39 1.25 1.87
H 1.73 -0.65 1.09
H 1.15 -1.46 -0.35
H 1.36 -3.00 1.60
H 0.17 -2.06 2.48
H -0.29 -2.94 1.02

Transition state (Å), 223 kJ/mol above it:
C -1.46 -2.35 0.53
C -0.76 -1.45 1.35
C 0.55 -1.10 1.08
C 1.31 -0.09 1.87
C -0.12 0.20 -0.95
C -1.14 -0.61 -1.53
C 1.25 -0.14 -1.32
O 2.26 0.50 -1.08
C -0.50 1.52 -0.31
C 0.39 2.70 -0.66
H -0.90 -3.11 0.00
H -2.49 -2.60 0.76
H -1.32 -0.84 2.04
H 1.13 -1.78 0.46
H 0.64 0.54 2.45
H 1.91 0.54 1.21
H 2.00 -0.59 2.55
H -0.81 -1.29 -2.32
H -1.52 -1.44 -0.64
H -2.08 -0.12 -1.74
H 1.32 -1.08 -1.89
H -1.52 1.74 -0.62
H -0.54 1.42 0.78
H 1.38 2.60 -0.23
H 0.52 2.80 -1.74
H -0.06 3.62 -0.28

Product (Å), at +56 kJ/mol:
C -1.53 -2.43 0.66
C -0.82 -1.42 1.50
C 0.51 -1.36 1.63
C 1.23 -0.34 2.45
C -0.05 0.45 -1.44
C -0.93 -0.18 -2.23
C 1.32 -0.11 -1.39
O 2.22 0.36 -0.72
C -0.35 1.66 -0.61
C 0.27 2.92 -1.20
H -0.83 -3.11 0.17
H -2.22 -3.03 1.26
H -1.43 -0.69 2.02
H 1.12 -2.08 1.11
H 0.53 0.34 2.94
H 1.90 0.25 1.82
H 1.84 -0.81 3.22
H -0.63 -1.04 -2.81
H -2.13 -1.94 -0.12
H -1.95 0.16 -2.32
H 1.48 -1.00 -2.01
H -1.43 1.77 -0.53
H 0.04 1.49 0.39
H 1.35 2.82 -1.26
H -0.12 3.12 -2.19
H 0.05 3.78 -0.57

Changing bonds at start, saddle and product (Å; atoms numbered as listed): C3–C5 1.56, 2.50, 3.60; C6–H19 1.09, 1.27, 3.01; C1–H19 3.16, 1.49, 1.09